Calculated reactions, lowest barriers found (electronic energies, gas phase; relative to separate molecules; machine-learned potential)

reaction, barrier, reaction energy (kcal/mol)
C#CC/C=C/C=C.O=CO>>C#CC[C@@H]1C=CC[C@H](O)O1,34.2 ± 0.4,-11.3 ± 0.4
C#CC/C=C/C=C.O=CO>>C=C/C=C/C=C=CC(O)O,39.3 ± 0.4,-6.1 ± 0.4
C#CC/C=C/C=C.O=CO>>C#CCCC(C=C)OC=O,51.9 ± 0.4,-12.0 ± 0.4
C#CC/C=C/C=C.O=CO>>C#CCC(/C=C/C)C(=O)O,65.7 ± 0.4,-26.4 ± 0.4
C=C/C=C\C=O.O=CO>>C=C[C@@H]1C=CO[C@@H](O)O1,34.1 ± 0.5,+0.8 ± 0.4
C=C/C=C\C=O.O=CO>>O=C[C@@H]1C=CC[C@@H](O)O1,40.2 ± 0.4,-7.8 ± 0.4
C=C/C=C\C=O.O=CO>>O=C[C@@H]1C=CCO[C@@H]1O,40.5 ± 0.4,-6.6 ± 0.4
C=C/C=C\C=O.O=CO>>C=C/C=C\C(O)OC=O,43.9 ± 0.4,-6.3 ± 0.4
C=C/C=C\C=O.O=CO>>C=CC(C=C=O)OCO,58.1 ± 0.4,+15.9 ± 0.4
C=C/C=C\CN.O=CO>>CC(/C=C\CN)OC=O,34.1 ± 0.6,-13.6 ± 0.6
C=C/C=C\CN.O=CO>>C=CC(CCN)OC=O,37.2 ± 0.6,-13.1 ± 0.6
C=C/C=C\CN.O=CO>>NCC/C=C\CC(=O)O,43.6 ± 0.6,-26.7 ± 0.6
C=C/C=C\CN.O=CO>>C=CC(/C=C\N)C(O)O,46.5 ± 0.6,-6.1 ± 0.6
C=C/C=C\CN.O=CO>>C=CCC(CN)OC=O,51.3 ± 0.6,-14.9 ± 0.6
C=C/C=C/NC(C)=O.O=CO>>C=CC(/C=N/C(C)=O)C(O)O,34.7 ± 0.8,+10.4 ± 0.8